Calculated barriers (electronic energies, gas phase; closed-shell steps only; from a machine-learned potential, ±0.6 kcal/mol)

C=CCC(C(C)=O)C(=O)C=O
* CC1=C(C(=O)C=O)CC(C)O1, barrier 60.3 kcal/mol
* C[C@@]1(O)CC=C[C@@H]1C(=O)C=O, barrier 63.0 kcal/mol
* C=CCC(C(=C)O)C(=O)C=O, barrier 71.8 kcal/mol  ([1,3] hydrogen shift)
* C=C/C=C/C(=O)C=O.CC=O, barrier 74.2 kcal/mol  (loss of acetaldehyde)

---

C=CC(CC)CON(C)CS
* C/N=C\S.C=CC(CC)CO, barrier 59.2 kcal/mol
* C=CC(CC)CO.C=NCS, barrier 59.4 kcal/mol
* C/N=C/S.C=CC(CC)CO, barrier 79.8 kcal/mol
* C=CC(CC)CONC.C=S, barrier 86.9 kcal/mol